Loss of hydrogen fluoride, calculated (gas phase, electronic energies; products apart; closed-shell steps only; machine-learned potential, ±0.7 kcal/mol)

reaction energy, barrier in kcal/mol
CS/N=C(\F)CCC#N → CSN=C=CCC#N.F: 32, 64
C[C@H](Cl)[C@H](NCF)OC#N → C=N[C@H](OC#N)[C@H](C)Cl.F: 16, 55
C=C=C(C(C)=O)C(C)F → C=C=C(C=C)C(C)=O.F: 14, 63
CCC(=O)C(F)(CC)CO → CCC(=O)/C(=C\O)CC.F: 3, 64
CC1(F)CC1(O)O → C=C(C)C(=O)O.F: -27, 33
CC(=O)OC(F)(CF)CCl → CC(=O)O/C(=C\Cl)CF.F: 19, 71